Computed reactions, easiest found (gas phase, electronic energies; reactants and products apart; closed-shell steps only; machine-learned potential)

C=C(/C(N)=N\C)C(N)O

| product | barrier (kcal/mol) | reaction energy (kcal/mol) | kind |
|---|---|---|---|
| C=N/C(N)=C(\C)C(N)O | 40.1 ± 0.7 | +6.1 ± 0.6 | [1,5] hydrogen shift |
| C=C(C(=N)NC)C(N)O | 44.8 ± 0.6 | -4.3 ± 0.6 | [1,3] hydrogen shift |

* * *

CCCCC(C)(C)CC

| product | barrier (kcal/mol) | reaction energy (kcal/mol) | kind |
|---|---|---|---|
| C=C(C)CCCC.CC | 111.2 ± 0.4 | +21.0 ± 0.4 | loss of ethane |

* * *

NCN(Br)C(O)=S

| product | barrier (kcal/mol) | reaction energy (kcal/mol) | kind |
|---|---|---|---|
| NCN(Br)C(=O)S | 29.0 ± 0.5 | -2.0 ± 0.5 | [1,3] hydrogen shift |
| NC/N=C(\O)SBr | 37.2 ± 2.3 | -11.9 ± 0.5 | [1,3] shift of a group |
| OC1(S)NCN1Br | 52.7 ± 0.5 | +24.8 ± 0.5 |  |

* * *

CC1C2C[BH-]3C1[O+]32

| product | barrier (kcal/mol) | reaction energy (kcal/mol) | kind |
|---|---|---|---|
| C=C[C@@H](C)[C@@H]1BO1 | 18.3 ± 0.5 | -19.2 ± 0.5 |  |
| C[C@@H]1[C@@H]2BO[C@H]1C2 | 25.1 ± 0.5 | -38.1 ± 0.5 |  |
| C/C=C/BCC=O | 39.8 ± 0.5 | -20.6 ± 0.5 |  |

* * *

C=C(C)[C@]12C[C@H](C1)C2=O

| product | barrier (kcal/mol) | reaction energy (kcal/mol) | kind |
|---|---|---|---|
| C=CCC(=C=O)C(=C)C | 27.2 ± 0.4 | -16.4 ± 0.4 |  |
| C=C(C)C(=C)CC=C=O | 35.3 ± 0.4 | -16.5 ± 0.4 |  |

* * *

CC1(O)O[SiH2]1.CCC(O)C=O

| product | barrier (kcal/mol) | reaction energy (kcal/mol) | kind |
|---|---|---|---|
| CC(=O)[SiH2]O.CC[C@@H]1O[C@H]1O | 1.1 ± 0.8 | -16.3 ± 0.8 |  |
| CC[C@@H](O)[C@@H](O)O[C@]1(C)O[SiH2]1 | 33.6 ± 0.8 | -11.4 ± 0.8 | addition |
| CC(O)(C=O)[SiH2]O.CCC=O | 36.1 ± 2.1 | -35.3 ± 0.8 |  |

* * *

CC/N=N\O.CC1=NC/1=N/CF

| product | barrier (kcal/mol) | reaction energy (kcal/mol) | kind |
|---|---|---|---|
| CC/N=N\OC1(NCF)N=C1C | 37.4 ± 0.8 | -22.9 ± 0.8 | addition |

* * *

CC[C@@]1(NN)C(=O)[C@H]1CCl

| product | barrier (kcal/mol) | reaction energy (kcal/mol) | kind |
|---|---|---|---|
| CCC(=N\N)/C(O)=C\CCl | 11.4 ± 0.7 | -32.8 ± 0.7 |  |
| CCC(=N)C(CCl)C(N)=O | 32.4 ± 0.7 | -74.4 ± 0.7 |  |

* * *

C=C(C)C1=COCC=C1C

| product | barrier (kcal/mol) | reaction energy (kcal/mol) | kind |
|---|---|---|---|
| C=C/C(C)=C(\C=O)C(=C)C | 23.9 ± 0.4 | +3.0 ± 0.4 | ring opening |
| C=C(C)C1=C(C)C=COC1 | 49.3 ± 0.4 | -0.9 ± 0.4 | [1,5] hydrogen shift |

* * *

CSN/C=C(/C)S

| product | barrier (kcal/mol) | reaction energy (kcal/mol) | kind |
|---|---|---|---|
| CC(=S)C=N.CS | 36.9 ± 0.5 | +9.2 ± 0.5 | loss of methanethiol |
| C=S.CC(S)C=N | 44.2 ± 0.5 | +18.4 ± 0.5 |  |
| CS/N=C/C(C)=S.[H][H] | 57.2 ± 0.5 | +25.2 ± 0.5 | loss of hydrogen |

* * *

C/C(N)=N/O.CC1=CCB1O

| product | barrier (kcal/mol) | reaction energy (kcal/mol) | kind |
|---|---|---|---|
| C=C1B(O)C[C@@H]1[C@@](C)(N)NO | 45.7 ± 0.8 | +1.1 ± 0.8 | addition |
| CC(=N)N(O)C1(C)CCB1O | 46.5 ± 0.8 | -5.6 ± 0.8 | addition |
| C/C(N)=N/O[C@@H]1CB(O)[C@H]1C | 47.6 ± 0.8 | -16.0 ± 0.8 | addition |
| C=C1B(O)C[C@@H]1N(O)[C@@H](C)N | 49.9 ± 0.8 | +7.2 ± 0.8 | addition |

* * *

O=C=C1N=COC1=O

| product | barrier (kcal/mol) | reaction energy (kcal/mol) | kind |
|---|---|---|---|
| O=C=C1C(=O)N1C=O | 55.7 ± 0.6 | +52.2 ± 0.6 | [3,3] sigmatropic shift |
| [C-]#[N+]C(=C=O)C(=O)O | 71.4 ± 0.6 | +20.6 ± 0.6 |  |
| O=Cc1[n+]#coc1[O-] | 126.3 ± 0.6 | +64.5 ± 0.6 | [1,4] hydrogen shift |